Lowest calculated barriers found (gas phase, electronic energies; products apart; machine-learned potential)

C[C@@]1(C=S)[C@@H]2C[C@@]21Br
1. CC1=CC[C@]2(Br)S[C@H]12; energy change -190 ± 2 kJ/mol, barrier 109 ± 2 kJ/mol
O=NC#CNC(O)S
1. O=N[C@@H]1[C]N[C@H](O)S1; energy change -54 ± 2 kJ/mol, barrier 93 ± 2 kJ/mol
2. N=C=CN=O.OC=S; energy change -61 ± 2 kJ/mol, barrier 126 ± 2 kJ/mol
3. N=C=CN=O.O=CS; energy change -65 ± 2 kJ/mol, barrier 131 ± 2 kJ/mol
4. O=CNC#CN=O.S; energy change 5 ± 2 kJ/mol, barrier 156 ± 2 kJ/mol
5. ON=C=C=NC(O)S; energy change -47 ± 2 kJ/mol, barrier 189 ± 2 kJ/mol
CC[BH-](/C=[NH+]/C)OC
1. CC[BH-](/C=N/C)[OH+]C; energy change 31 ± 2 kJ/mol, barrier 39 ± 2 kJ/mol
2. CCC(BOC)NC; energy change -63 ± 2 kJ/mol, barrier 59 ± 2 kJ/mol
3. C=C.CNCBOC; energy change 38 ± 2 kJ/mol, barrier 223 ± 3 kJ/mol
4. C=CNC.CBOC; energy change -12 ± 2 kJ/mol, barrier 330 ± 3 kJ/mol
C=CNC1CCCN1
1. C1=NCCC1.CC=N; energy change 38 ± 2 kJ/mol, barrier 179 ± 2 kJ/mol
2. C=C/N=C/CCCN; energy change 36 ± 2 kJ/mol, barrier 198 ± 2 kJ/mol
3. C1=CNCC1.CC=N; energy change 66 ± 2 kJ/mol, barrier 228 ± 3 kJ/mol
4. C1=NCCC1.C=CN; energy change 51 ± 2 kJ/mol, barrier 245 ± 2 kJ/mol
5. C=C[N-]C1CCC[NH2+]1; energy change 157 ± 2 kJ/mol, barrier 263 ± 2 kJ/mol
6. C/C=N/C1CCCN1; energy change -21 ± 2 kJ/mol, barrier 265 ± 2 kJ/mol
7. C[C@@H]1N[C@@H]2C[C@H]1CN2; energy change -40 ± 2 kJ/mol, barrier 382 ± 3 kJ/mol
C[C@@](S)(CO)[C@@]1(N)C=N1
1. CC(S)(CO)C(=N)C=N; energy change -104 ± 3 kJ/mol, barrier 114 ± 9 kJ/mol
2. C=C(CO)C1(N)C=N1.S; energy change 88 ± 3 kJ/mol, barrier 247 ± 3 kJ/mol
NC1C=CON1
1. N=C(N)CC=O; energy change -195 ± 2 kJ/mol, barrier 145 ± 9 kJ/mol
2. N[C@@H]1N[C@@H]1C=O; energy change -87 ± 2 kJ/mol, barrier 151 ± 9 kJ/mol
3. N=C/C=C\ON; energy change 46 ± 2 kJ/mol, barrier 189 ± 2 kJ/mol
4. C=CO/N=C\N; energy change -3 ± 2 kJ/mol, barrier 297 ± 2 kJ/mol
5. N[C@@H]1[C@@H]2CON12; energy change 135 ± 2 kJ/mol, barrier 372 ± 2 kJ/mol